[3,3] sigmatropic shift, calculated barrier and reaction energy (gas phase, no zero-point energy; closed-shell steps only)

barrier, reaction energy in kcal/mol
O=C1ONC1=S → N=C1SOC1=O: 24.9 ± 2.0, -26.2 ± 0.4
C/C=C\NN(N)C(C)=S → C/C(=N\N)SC(C)C=N: 28.1 ± 0.6, -19.9 ± 0.6
C=C(O)ON(C=O)CC → CC/N=C/OCC(=O)O: 32.1 ± 0.6, -43.8 ± 0.6
C#CC(=C)CN=C → C=C=C=CCN=C: 35.5 ± 0.5, 8.7 ± 0.5
CC(N)/C=N/CSC(=O)Cl → C=N[C@@H](OC(=S)Cl)[C@H](C)N: 38.3 ± 0.7, 17.5 ± 0.7
N=CCC(=O)C#CB(N)O → C=CNC(=C=C=O)B(N)O: 38.4 ± 0.7, -0.3 ± 0.7
C=C(CC)C(C)CN=C=O → C=NC(=O)C/C(=C\C)CC: 39.5 ± 0.7, 15.1 ± 0.7
C=C1CC(=O)C(=O)C(S)S1 → O=C1CC(=S)CO/C1=C\S: 42.2 ± 0.7, 4.5 ± 0.7
C#CCC(F)C(=O)OC → C=C=CO/C(=C/F)OC: 64.5 ± 0.7, 43.6 ± 0.6
C=C1SC=NNC1C → C/C=C1\CC(N=N)S1: 65.1 ± 0.6, 19.7 ± 0.6
CN1C=CCN1C(=O)F → C/N=C\C1CN=C(F)O1: 66.8 ± 0.7, 1.7 ± 0.6
CC#CCC(=O)C(=O)O → C=C=C(C)OC(O)=C=O: 72.7 ± 0.4, 55.7 ± 0.4